Computed reactions, easiest found (electronic energies, gas phase; reactants and products apart; closed-shell steps only)

# CBC.N=CCc1ccncc1
  CB(C)C1C=NCC=C1CC=N   energy change -1.6 ± 0.8 kcal/mol, barrier 34.7 ± 0.8 kcal/mol  (addition)

* * *

# CCC1=CCC(=O)C1C
  C=C/C(CC)=C(/C)C=O   energy change 20.7 ± 0.4 kcal/mol, barrier 64.6 ± 0.4 kcal/mol
  CCC1=CC=C(O)C1C   energy change 10.6 ± 0.4 kcal/mol, barrier 74.7 ± 0.4 kcal/mol  ([1,3] hydrogen shift)
  C.CCC1=CC(=O)C=C1   energy change 23.0 ± 0.4 kcal/mol, barrier 78.6 ± 2.0 kcal/mol  (loss of methane)
  C/C=C1/[C@@H]2C[C@]2(O)[C@@H]1C   energy change 45.9 ± 0.4 kcal/mol, barrier 81.5 ± 0.5 kcal/mol

* * *

# C=C=C1C(=S)CC1C
  CC1CC2=C1C=CS2   energy change -29.1 ± 0.6 kcal/mol, barrier 43.3 ± 0.6 kcal/mol
  C=CCC(=S)C#CC   energy change -0.8 ± 0.6 kcal/mol, barrier 51.2 ± 0.6 kcal/mol
  C=C=C1C(S)=CC1C   energy change 7.3 ± 0.6 kcal/mol, barrier 61.4 ± 0.6 kcal/mol

* * *

# C[C@H]1NB(CS)C[C@@](C)(O)O1
  CSB1C[C@@](C)(O)O[C@@H](C)N1   energy change -13.2 ± 0.8 kcal/mol, barrier 56.1 ± 0.8 kcal/mol
  C=S.C[C@H]1NBC[C@@](C)(O)O1   energy change 37.0 ± 0.8 kcal/mol, barrier 61.9 ± 0.8 kcal/mol
  C=C(O)CB(CS)NC(C)O   energy change 20.4 ± 0.8 kcal/mol, barrier 62.6 ± 0.8 kcal/mol
  CC1=CB(CS)NC(C)O1.O   energy change 12.3 ± 0.8 kcal/mol, barrier 64.4 ± 0.8 kcal/mol  (loss of water)
  C/C(O)=C/B(CS)NC(C)O   energy change 11.2 ± 0.8 kcal/mol, barrier 69.0 ± 0.8 kcal/mol
  C=C1CB(CS)NC(C)O1.O   energy change 19.7 ± 0.8 kcal/mol, barrier 73.8 ± 0.8 kcal/mol  (loss of water)
  C=CNB(CS)CC(C)(O)O   energy change 12.2 ± 0.8 kcal/mol, barrier 74.9 ± 0.8 kcal/mol
  CB(CS)NC(C)OC(C)=O   energy change -5.7 ± 0.8 kcal/mol, barrier 81.7 ± 0.8 kcal/mol